Lowest calculated barriers found (electronic energies, gas phase; products apart; ±3 kJ/mol)

{
  "reactant": "CCC[C@@]1(O)C[C@H](O)CS1",
  "reactions_kj_mol": [
    {
      "product": "CCCC(=O)CC(O)CS",
      "reaction_energy": 18,
      "barrier": 184
    },
    {
      "product": "CCCC1(O)CC=CS1.O",
      "reaction_energy": 54,
      "barrier": 289,
      "type": "loss of water"
    },
    {
      "product": "CCCC1(O)C=CCS1.O",
      "reaction_energy": 57,
      "barrier": 301,
      "type": "loss of water"
    },
    {
      "product": "CC[C@H]1SC[C@@H](O)C[C@H]1O",
      "reaction_energy": 3,
      "barrier": 324
    },
    {
      "product": "CCCC(=O)SCC(C)O",
      "reaction_energy": -6,
      "barrier": 373
    }
  ]
}